Isomers, calculated energies in kJ/mol (electronic energies, gas phase; best shapes found)

| isomer | energy |
|---|---|
| CC(=O)/N=C(/N)C=P | 0 |
| CC1=N[C@]2(N)P[C@@H]2O1 | 37 ± 2 |
| CC(=P)/N=C(/N)C=O | 45 ± 2 |
| C[C@@]12NC(=N)[C@@H](O1)P2 | 100 ± 2 |
| C[C@@]12N=C(N)[C@@H](O1)P2 | 101 ± 2 |

| isomer | energy |
|---|---|
| N/C(=C\Cl)CC=O | 0 |
| C[C@@H]1O[C@H](Cl)C1=N | 70 ± 2 |
| NC1=COC1CCl | 121 ± 2 |
| N[C@@]12C[C@@H]1O[C@@H]2Cl | 145 ± 2 |

| isomer | energy |
|---|---|
| CO[C@@]12CP[C@@H]1S2 | 0 |
| COC1(S)C=PC1 | 6 ± 2 |
| COC1(C=S)CP1 | 11 ± 2 |

| isomer | energy |
|---|---|
| C=C(N)/C(C)=C/C | 0 |
| C=C(N)/C(C)=C\C | 6 ± 2 |
| C=C/N=C(\C)CC | 13 ± 2 |
| C=C=NC(C)CC | 50 ± 2 |
| C#CC(C)(N)CC | 82 ± 2 |
| C=C1NC1(C)CC | 100 ± 2 |
| C=[C-]/[NH+]=C(/C)CC | 215 ± 2 |

| isomer | energy |
|---|---|
| CC1=CC=NCC1=O | 0 |
| C=C1CC=NCC1=O | 38 ± 2 |
| C[C@@]12C[C@@H]1N=CC2=O | 58 ± 2 |
| C=C(C)/C=N\C=C=O | 140 ± 2 |
| [C-]#[N+][C@H]1C[C@@]1(C)C=O | 147 ± 2 |
| CC1=C([O-])C=[N+]=CC1 | 161 ± 9 |

| isomer | energy |
|---|---|
| CC[C@@H](C)[C@H]1OBC=C1C | 0 |
| CCC(C)/C=C(\C)C1=[O+][BH2-]1 | 236 ± 3 |
| BC1=C(C)[C@@H]([C@H](C)CC)O1 | 303 ± 3 |
| [BH2-]=C1[O+]=C([C@H](C)CC)[C@@H]1C | 416 ± 3 |